Calculated reactions, lowest barriers found (gas phase, no zero-point energy; relative to separate molecules; products apart, ions in contact; closed-shell steps only; from a machine-learned potential, ±0.6 kcal/mol)

C/C=C\[C@@H]1C[C@@]1(S)CC
→ CC/C=C/CC(=S)CC: ΔE = -9.6 kcal/mol   barrier 31.5 kcal/mol
→ C/C=C\C(C)C(=S)CC: ΔE = -9.6 kcal/mol   barrier 58.1 kcal/mol

C=N[C@@]1(F)CC(=O)[C@H]1C
→ C=CC(=O)C/C(F)=N/C: ΔE = -5.1 kcal/mol   barrier 47.2 kcal/mol
→ C=NC1=C(C)C(=O)C1.F: ΔE = 12.7 kcal/mol   barrier 49.5 kcal/mol  (loss of hydrogen fluoride)
→ C=NC(=C)F.CC=C=O: ΔE = 28.8 kcal/mol   barrier 50.9 kcal/mol  (retro-[2+2] cycloaddition)
→ CC1C(=O)CCN=C1F: ΔE = -26.1 kcal/mol   barrier 52.9 kcal/mol  ([1,3] shift of a group)
→ C=NC1(F)CC(O)=C1C: ΔE = 11.1 kcal/mol   barrier 79.3 kcal/mol

[CH2-][S+](C)C.[N-]=[N+]=NCBr
→ C[S+](C)C[N-]/N=N/CBr: ΔE = -24.1 kcal/mol   barrier 4.4 kcal/mol  (addition)
→ C=N/N=N/CBr.CSC: ΔE = -34.8 kcal/mol   barrier 7.0 kcal/mol  (substitution at carbon)
→ C=NCBr.CSC.N#N: ΔE = -99.9 kcal/mol   barrier 21.6 kcal/mol  (loss of nitrogen)
→ C[S+](C)CCBr.[N-]=[N+]=[N-]: ΔE = -25.9 kcal/mol   barrier 55.4 kcal/mol  (substitution at carbon)

C[C@@H](S)[C@@H]1CS1.O/N=C1\CNN1
→ C[C@@H](S)[C@@H](S)CN1C/C(=N\O)N1: ΔE = -16.6 kcal/mol   barrier 48.1 kcal/mol

C=C(C)OS(=O)F
→ CC(=O)COSF: ΔE = 13.7 kcal/mol   barrier 35.9 kcal/mol  ([2,3] sigmatropic shift)
→ C=C(C)F.O=S=O: ΔE = 0.6 kcal/mol   barrier 56.1 kcal/mol  (loss of sulfur dioxide)
→ C#CC.F.O=S=O: ΔE = 27.9 kcal/mol   barrier 58.9 kcal/mol
→ CC1(CF)OS1=O: ΔE = 13.3 kcal/mol   barrier 68.5 kcal/mol
→ CC1(OSF)CO1: ΔE = 32.0 kcal/mol   barrier 72.9 kcal/mol

C=NC[C@@](C)(P)O[C@H](N)C=O
→ C=NCC(C)(O)P.N=CC=O: ΔE = 11.5 kcal/mol   barrier 50.3 kcal/mol
→ C=NCC(C)(P)OC=N.[C-]#[O+].[H][H]: ΔE = 21.1 kcal/mol   barrier 71.7 kcal/mol